Computed reactions and their energies (gas phase, electronic energies; products apart; closed-shell steps only; ±0.6 kcal/mol)

reaction, reaction energy (kcal/mol)
CSC1=CCOC(N)C1>>CS/C(=C/CO)CC=N  +14.0
CSC1=CCOC(N)C1>>CSC(/C=C/N)=C/CO  +13.5
CSC1=CCOC(N)C1>>C=CC(=C)SC.NC=O  +10.8